Easiest reactions found, calculated (gas phase, no zero-point energy; reactants and products apart; closed-shell steps only; machine-learned potential)

product, reaction energy, barrier (eV)

Reactions of CC(O)=C=NC(C)(C)N
CC(C)=N.CC(O)C#N	-0.49 ± 0.03	1.02 ± 0.03
C=C(C)N.CC(O)C#N	-0.33 ± 0.03	1.31 ± 0.03
CC(=O)/C=N/C(C)(C)N	-1.07 ± 0.03	2.00 ± 0.03  ([1,3] hydrogen shift)

Reactions of C=C[C@@H](C[C@H](S)Br)OC
Br.C=CC(CC=S)OC	0.87 ± 0.03	1.76 ± 0.03  (loss of hydrogen bromide)
C/C=C/CC(S)Br.C=O	0.45 ± 0.03	2.14 ± 0.03  (loss of formaldehyde)
CO[C@@H]1C[C@@H](Br)S[C@H]1C	-0.88 ± 0.03	2.27 ± 0.03
CO[C@H]1CCS[C@H](Br)C1	-0.92 ± 0.03	2.55 ± 0.09
C=CC(/C=C/Br)OC.S	1.02 ± 0.03	3.34 ± 0.09  (loss of hydrogen sulfide)
CO[C@@H]1C[C@](S)(Br)[C@H]1C	-0.02 ± 0.03	3.93 ± 0.03
C=CC(C)OC.S=CBr	1.03 ± 0.03	3.96 ± 0.03

Reactions of CC(N)C1=C[NH+]([BH2-]C(=O)OCS)O1
CC(N)C(=O)/C=[NH+]/[BH2-]C(=O)OCS	-2.67 ± 0.04	0.74 ± 0.04  (ring opening)
C[C@@H](N)[C@]12CN([BH2-]/C(=[O+]/CS)O1)O2	0.29 ± 0.04	2.30 ± 0.04

Reactions of CC[C@@]1(C)SC[C@H](N)S1
CCC(C)(S)SCC=N	0.86 ± 0.03	2.16 ± 0.03
CCC1(C)SC=CS1.N	0.67 ± 0.03	2.97 ± 0.03  (loss of ammonia)
CC/C(C)=[S+]/CC(N)[S-]	2.81 ± 0.09	3.19 ± 0.09  (ring opening)
C=C(N)SC(C)(S)CC	0.74 ± 0.03	3.57 ± 0.03

Reactions of NN(N)CC(=O)Cl
Cl.NN1CC(=O)N1	0.52 ± 0.02	1.11 ± 0.02  (loss of hydrogen chloride)
Cl.NN(N)C=C=O	1.44 ± 0.02	2.04 ± 0.02  (loss of hydrogen chloride)
N.N=NCC(=O)Cl	-0.22 ± 0.02	2.21 ± 0.09  (loss of ammonia)
NN1CC(O)(Cl)N1	0.62 ± 0.02	2.29 ± 0.02
NN(N)/C=C(/O)Cl	0.95 ± 0.02	3.26 ± 0.02  ([1,3] hydrogen shift)

Reactions of C[C@@H]1CO[C@H](Cl)C(=O)C1=O
C=CCOC(Cl)C(O)=C=O	1.68 ± 0.03	2.99 ± 0.03
C=C(C)C(=O)C(=O)C(O)Cl	0.09 ± 0.03	3.09 ± 0.03
CC(C=O)C(=O)/C(O)=C\Cl	0.21 ± 0.03	3.17 ± 0.03
CC(C=O)C(=O)/C(O)=C/Cl	0.07 ± 0.03	3.27 ± 0.03
CC1COC(Cl)=C(O)C1=O	-0.22 ± 0.03	3.30 ± 0.03  ([1,3] hydrogen shift)

Reactions of C=C(CC)CP(C)N
C=C(/C=P/C)CC.N	1.18 ± 0.02	2.56 ± 0.02  (loss of ammonia)
C.C=C(CC)CP=N	1.18 ± 0.02	3.72 ± 0.02  (loss of methane)

Reactions of C/C=N/[SiH](C)CN
C[C@@H]1NC[Si@H](C)N1	-0.43 ± 0.02	2.02 ± 0.02
CC#N.C[SiH2]CN	0.95 ± 0.02	2.99 ± 0.02
C/C=N/[Si]1(C)CN1.[H][H]	1.41 ± 0.02	3.29 ± 0.02  (loss of hydrogen)
C.C/C=N/[SiH]1CN1	1.23 ± 0.02	3.54 ± 0.02  (loss of methane)

Reactions of CC(C)NC=S.S=C1SC12CO2
CC(C)N(C=S)[C@@]1(S)S[C@@]12CO2	-0.62 ± 0.04	1.44 ± 0.04  (addition)

Reactions of CC(=N)C(C)CCC=N
C=C(N)C(C)CCC=N	0.13 ± 0.03	2.90 ± 0.03  ([1,3] hydrogen shift)
CC(=N)C(C)C/C=C/N	0.05 ± 0.03	2.98 ± 0.03  ([1,3] hydrogen shift)
C.CC(C#N)CCC=N	0.11 ± 0.03	4.33 ± 0.03  (loss of methane)
CC#N.CCCCC=N	0.24 ± 0.03	4.37 ± 0.03
C#N.CCC(C)C(C)=N	0.35 ± 0.03	4.46 ± 0.03  (loss of hydrogen cyanide)

Reactions of O/C=C(\F)S.O=c1[nH]c(P)cs1
O=C1N[C@@](P)([C@@H](O)C(F)=S)CS1	-1.12 ± 0.04	0.69 ± 0.04  (addition)
O=C1N[C@@H](P)[C@H]([C@H](O)C(F)=S)S1	-1.10 ± 0.04	0.87 ± 0.04  (addition)
O[C@@H](C(F)=S)[C@@]1(O)NC(P)=CS1	-0.25 ± 0.04	0.98 ± 0.04  (addition)
O=C1N=C(P)[C@@H]([C@@H](O)[C@H](F)S)S1	-0.88 ± 0.04	1.82 ± 0.04  (addition)

Reactions of C=C(C)ONCBr
Br.C=NOC(=C)C	0.50 ± 0.02	1.30 ± 0.02  (loss of hydrogen bromide)
CC(C)=O.N=CBr	-1.44 ± 0.02	1.31 ± 0.02  (loss of acetone)